Isomers, calculated energies in kcal/mol (gas phase, electronic energies; best shapes found; from a machine-learned potential, ±0.6 kcal/mol)

CC1=CC(N)=POC1  0
CC1=COPC(N)=C1  1
CC1=CC(=N)POC1  2
CC1=C[C@@H](N)P2O[C@@H]12  11
C[C@@H]1[C@H]2OP=C(N)[C@@H]12  12
C/C(C=O)=C/C(N)=P  19

CP1C[C@@](C)(O)[C@@H](S)N1  0
CC(O)CP(C)NC=S  5
CP1C[C@@](C)(O)[C@@H]([S-])[NH2+]1  13

ClC1=C[SiH2]CC1Br  0
ClC1C[SiH2]C=C1Br  1
Cl[C@@H]1[C@@H]2[SiH2]C[C@]12Br  27

CC1=CC(=O)C=C1C  0
CC1=C(C)C(=O)C=C1  1
CC1=C[C@@H]2C(=O)[C@]12C  53

CC1=C(C#N)CO1  0
C=C=C(C#N)CO  9
C=C=C1COC1=N  23
C#CC(=C=N)CO  33

CC[C@@]1(Cl)C[C@@H](C)N(S)CO1  0
C/C=C(/Cl)CC(C)N(S)CO  19
C=CCC(Cl)(CC)OCNS  22

C=C=NC(=O)C(=O)C(N)=S  0
C#C/N=C(\O)C(=O)C(N)=S  14
[NH2+]=C1SC=C=NC(O)=C1[O-]  25

C/C(C#N)=C/Br  0
C=C(C#N)CBr  1
C/C=C(/Br)C#N  1
N=C1C/C1=C/Br  48

O=C1C=N[C@@H]2CC[C@H]1CN2  0
O[C@]12C=N[C@@H]3CC[C@H]1[C@H]2N3  13
[C-]#[N+][C@@H]1CC[C@H](C=O)CN1  14
OC1=C=N[C@@H]2CC[C@H]1CN2  47

CC(=O)C#CC#CSC=N  0
N=CSC=C=C=C1CC1=O  28
CC(=O)C1=C=C1[C]SC=N  49